Lowest calculated barriers found (gas phase, electronic energies; products apart; closed-shell steps only)

**C[C@H]1C[C@H]1OC[C@H](C)[SiH3]**
- C=C(CC)OCC(C)[SiH3]: activation energy 69.0 ± 2.1 kcal/mol, ΔE -13.4 ± 0.6 kcal/mol

---

**C/C=C/C(F)(CC)OCC=N**
- CC/C=C(\F)CC.N=CC=O: activation energy 49.1 ± 0.8 kcal/mol, ΔE +14.2 ± 0.8 kcal/mol
- C/C=C/C(F)(CC)O/C=C/N: activation energy 67.2 ± 0.8 kcal/mol, ΔE +4.1 ± 0.8 kcal/mol  ([1,3] hydrogen shift)
- CC=C=C(F)CC.N=CCO: activation energy 84.8 ± 0.8 kcal/mol, ΔE +36.8 ± 0.8 kcal/mol
- C/C=C/C(O)(F)CC.C=C=N: activation energy 85.8 ± 0.8 kcal/mol, ΔE +17.8 ± 0.8 kcal/mol
- C#N.C/C=C/C(F)(CC)OC: activation energy 104.9 ± 0.8 kcal/mol, ΔE +9.7 ± 0.8 kcal/mol  (loss of hydrogen cyanide)